Easiest reactions found, calculated (electronic energies, gas phase; reactants and products apart; ±0.6 kcal/mol)

C=CN(CCO)N(C)C=N
  C/N=C/NC/C=N/CCO   energy change -23 kcal/mol, activation energy 41 kcal/mol  ([3,3] sigmatropic shift)
  C/C=N\CCO.C=NC=N   energy change -1 kcal/mol, activation energy 45 kcal/mol
  CN(C=N)N1CCOCC1   energy change -8 kcal/mol, activation energy 81 kcal/mol

---

CC(=O)N1NN1N=S.FN1N2NN12
  CC(=O)N1NN1NSN1N2N(F)N12   energy change -26 kcal/mol, activation energy 31 kcal/mol  (addition)

---

COCCCC(O)Br
  Br.COCCCC=O   energy change 12 kcal/mol, activation energy 28 kcal/mol  (loss of hydrogen bromide)
  Br.COCC/C=C\O   energy change 22 kcal/mol, activation energy 40 kcal/mol  (loss of hydrogen bromide)
  COCCC(Br)CO   energy change 1 kcal/mol, activation energy 65 kcal/mol
  BrC1CCCO1.CO   energy change 7 kcal/mol, activation energy 67 kcal/mol  (loss of methanol)
  C=CCC(O)Br.CO   energy change 16 kcal/mol, activation energy 72 kcal/mol  (loss of methanol)
  COCC/C=C\Br.O   energy change 17 kcal/mol, activation energy 80 kcal/mol  (loss of water)
  COCC/C=C/Br.O   energy change 17 kcal/mol, activation energy 80 kcal/mol  (loss of water)